Easiest reactions found, calculated (gas phase, electronic energies; reactants and products apart; from a machine-learned potential)

Start: CC1(O)CC(=O)C(=O)O1

| product | barrier (kcal/mol) | reaction energy (kcal/mol) | kind |
|---|---|---|---|
| CC(=O)CC(=O)C(=O)O | 40.3 ± 0.4 | -1.4 ± 0.4 |  |
| C=C(O)C(=O)OC(C)=O | 50.5 ± 0.4 | 4.9 ± 0.4 |  |
| C=C(O)CC(=O)C(=O)O | 50.9 ± 0.4 | 12.0 ± 0.4 |  |
| CC1(O)C=C(O)C(=O)O1 | 77.1 ± 0.4 | -1.1 ± 0.4 | [1,3] hydrogen shift |

* * *

Start: C[C@H]1OCO[C@@](O)(F)C1(N)N

| product | barrier (kcal/mol) | reaction energy (kcal/mol) | kind |
|---|---|---|---|
| CC1OCOC(=O)C1(N)N.F | 42.8 ± 0.8 | 9.9 ± 0.8 | loss of hydrogen fluoride |
| CC(OCO)C(N)(N)C(=O)F | 52.4 ± 0.8 | 8.0 ± 0.8 |  |
| C[C@H]1OCO[C@@](O)(F)C1=N.N | 59.6 ± 0.8 | 21.0 ± 0.8 | loss of ammonia |
| C[C@@H](OCO[C@@H](O)F)C(=N)N | 73.3 ± 0.8 | 12.8 ± 0.8 |  |

* * *

Start: N#CC(=O)SO.OCC1(O)C=N1

| product | barrier (kcal/mol) | reaction energy (kcal/mol) | kind |
|---|---|---|---|
| N=C(OC1(CO)C=N1)C(=O)SO | 51.3 ± 0.8 | -14.1 ± 0.8 | addition |

* * *

Start: OC1(CC=S)C=C1

| product | barrier (kcal/mol) | reaction energy (kcal/mol) | kind |
|---|---|---|---|
| OC1=C[C@H]2S[C@H]2C1 | 30.5 ± 0.5 | -52.4 ± 0.5 |  |
| C=CC(=O)CC=S | 36.3 ± 0.5 | -41.4 ± 0.5 |  |
| C=CSC1C=C1O | 37.1 ± 0.5 | 5.2 ± 0.5 | [3,3] sigmatropic shift |
| C=CS.O=C1C=C1 | 40.0 ± 0.5 | 12.0 ± 0.5 |  |
| OC1C=C1CC=S | 56.4 ± 0.5 | 0.4 ± 0.5 | [1,3] shift of a group |